Calculated barriers (gas phase, electronic energies; relative to separate molecules; ±0.7 kcal/mol)

reaction, barrier (kcal/mol)
C=C(O)COC.C=C1C=CC1F -> C=C1C[C@H](CC(=O)COC)[C@@H]1F | 26.2
C=C(O)COC.C=C1C=CC1F -> COCC(=O)C[C@]1(C)C=C[C@@H]1F | 31.1
C=C(O)COC.C=C1C=CC1F -> COCC(=O)CC[C@H]1C=C[C@H]1F | 33.0
C=C(O)COC.C=C1C=CC1F -> C=C1C(F)=C[C@H]1[C@@](C)(O)COC | 45.0
C=C(F)S/C(S)=C\OC#N -> C=C(F)S.N#COC=C=S | 45.3
C=C(F)S/C(S)=C\OC#N -> C=C(F)SC(=S)COC#N | 48.2
C=C(F)S/C(S)=C\OC#N -> C=C(F)SC(=S)C1OC1=N | 51.5
C=C(F)S/C(S)=C\OC#N -> C#CS/C(S)=C\OC#N.F | 76.9
ClC1NOCS1.O=C(F)PCF -> O[C@](F)(PCF)N1OCS[C@H]1Cl | 39.2
CC1(C(=S)Cl)C=CO1 -> C/C(=C/C=O)C(=S)Cl | 25.0
CC1(C(=S)Cl)C=CO1 -> C/C(=C\C=O)C(=S)Cl | 27.8
CC1(C(=S)Cl)C=CO1 -> CC1(Cl)OC=CC1=S | 73.1
CO/C(N)=N\CC(C)=O -> COC(=N)NCC(C)=O | 45.2
CO/C(N)=N\CC(C)=O -> COC(=N)N1CC1(C)O | 46.5
CO/C(N)=N\CC(C)=O -> CO[C@]1(N)N=C[C@H](C)O1 | 52.4
CO/C(N)=N\CC(C)=O -> CC(=O)CN=C=N.CO | 56.3
CO/C(N)=N\CC(C)=O -> C.CC(=O)/C=N\C(N)=O | 64.8
CO/C(N)=N\CC(C)=O -> C=C=O.C=NC(N)OC | 82.5
CO/C(N)=N\CC(C)=O -> C.CO/C(N)=N\C=C=O | 85.6
CO[C@H](C)[C@H](P)OC(C)(C)O -> CC(C)=O.CO[C@H](C)[C@@H](O)P | 45.4
CO[C@H](C)[C@H](P)OC(C)(C)O -> CC(C)(O)O.COC(C)C=P | 49.7
CO[C@H](C)[C@H](P)OC(C)(C)O -> C=C(C)O[C@@H](P)[C@@H](C)OC.O | 69.3